Loss of hydrogen cyanide, calculated (electronic energies, gas phase; products apart; closed-shell steps only; ±0.02 eV)

(reaction energy; eV)
C#CC(C=N)C(C)=S → C#N.C=C=CC(C)=S: 0.07
N#CC(=O)/C=C\O → C#N.O=C=CC=O: 0.98
C=NC(C)=C=C(C)F → C#N.CC#CC(C)F: 0.12
C=NC(=C=CNCO)CC → C#N.CCC#CCNCO: 0.35
C=NC(C)C(=O)CN → C#N.C/C=C(/O)CN: 0.51
C=N[SiH2]/C=C(/C)F → C#N.C/C(F)=C/[SiH3]: 0.94
C=C(C)[C@@H](C)[C@H](C=N)SC → C#N.C=C(C)C(C)CSC: 0.50
N=CC#CC1CC1 → C#CC1CC1.C#N: 0.50
C=C(C=N)C(C)C=S → C#N.C=CC(C)C=S: 0.62
CN/C=C(\F)C=N → C#N.CN/C=C\F: 0.72